Calculated relative energies of isomers, eV (gas phase, electronic energies; best shapes found)

| isomer | energy |
|---|---|
| CC1=NC[C@@H]2CO[C@@]1(N)C2 | 0.00 |
| CC1=NCC(CO)CC1=N | 0.26 ± 0.03 |
| CC1=C(N)CC(CO)C=N1 | 0.39 ± 0.03 |
| CC1=NCC(C)COC1=N | 0.59 ± 0.03 |
| C=CCO/C(N)=C(/C)N=C | 1.93 ± 0.03 |

| isomer | energy |
|---|---|
| O=CCC/C=C/c1ccc(F)cc1 | 0.00 |
| O=CCC/C=C\c1ccc(F)cc1 | 0.08 ± 0.04 |
| C=COC(C=C)c1ccc(F)cc1 | 0.87 ± 0.04 |
| C=C/C=C1/C=CC(F)=CC1CC=O | 1.18 ± 0.04 |
| C=C/C=C1\C=CC(F)=CC1CC=O | 1.23 ± 0.04 |
| C=CO/C(C=C)=C1\C=CC(F)=CC1 | 1.92 ± 0.04 |
| C=C[C@@H]1O[C@H]2C[C@H]3C=C1[C@@H]2C=C3F | 2.26 ± 0.04 |
| C=C[C@@H]1O[C@H]2C[C@@H]3C=C(F)[C@H]2C=C13 | 3.64 ± 0.04 |

| isomer | energy |
|---|---|
| CC(=O)CC1=CCCCO1 | 0.00 |
| CC(=O)C/C=C/CCC=O | 0.34 ± 0.02 |
| CC(=O)C/C=C\CCC=O | 0.35 ± 0.02 |
| C=COC1=CCC(C)(O)C1 | 0.75 ± 0.02 |
| C=COC1C=C(C)OCC1 | 0.84 ± 0.02 |
| C=CO[C@@H]1C=C(C)O[C@@H]1C | 0.91 ± 0.02 |
| C=CO[C@@H]1CC(=C)O[C@H]1C | 1.07 ± 0.02 |
| C=COC(C=C)CC(C)=O | 1.07 ± 0.02 |
| C=CC1CC(=C)OCCO1 | 1.38 ± 0.02 |
| C=COC(C=C)/C=C(\C)O | 1.62 ± 0.02 |
| C=CO/C=C/COC(=C)C | 1.90 ± 0.02 |

| isomer | energy |
|---|---|
| NC(=O)C1=CCCCO1 | 0.00 |
| NC(=O)/C=C\CCC=O | 0.33 ± 0.03 |
| NC(=O)/C=C/CCC=O | 0.36 ± 0.03 |
| C=C[C@@H]1O[C@@H](C)NC1=O | 0.51 ± 0.03 |
| C=COC(C=C)C(N)=O | 1.16 ± 0.03 |
| C=CC1OCCOC1=N | 1.62 ± 0.03 |
| C=C/C=C(\N)OCC=O | 1.76 ± 0.03 |
| C=COC(C=C)C(=N)O | 1.87 ± 0.03 |

| isomer | energy |
|---|---|
| CCC1=CCCCO1 | 0.00 |
| CC/C=C/CCC=O | 0.35 ± 0.01 |
| C=COC(C=C)CC | 1.07 ± 0.01 |
| C=C[C-](CC)/[O+]=C\C | 2.79 ± 0.02 |

| isomer | energy |
|---|---|
| CC(=O)C(=N)CCCO | 0.00 |
| CC(=O)OC[C@@H]1C[C@H]1N | 0.07 ± 0.03 |
| C[C@]1(O)OC[C@@H]2C[C@@]21N | 0.14 ± 0.03 |
| CC(=O)[C@@]1(N)C[C@H]1CO | 0.49 ± 0.03 |
| C=C(O)[C@@]1(N)C[C@H]1CO | 0.90 ± 0.03 |
| C[C@@]1(O)N[C@@]12C[C@H]2CO | 1.65 ± 0.03 |

| isomer | energy |
|---|---|
| CP(C)C(/C=C/CO)CC=O | 0.00 |
| C=CO[C@@H]1CO[C@H](P(C)C)C1 | 0.26 ± 0.03 |
| C=COC(/C=C/P(C)C)CO | 0.57 ± 0.03 |
| C/C=[O+]\[C-](/C=C/P(C)C)CO | 2.25 ± 0.03 |

| isomer | energy |
|---|---|
| OCC1=CC([SiH3])CCO1 | 0.00 |
| C[C@@H]1OC[C@H](/C=C/[SiH3])O1 | 0.27 ± 0.03 |
| O=CCC([SiH3])/C=C/CO | 0.38 ± 0.03 |
| O=CCC([SiH3])/C=C\CO | 0.39 ± 0.03 |
| C=CO[C@@H]1CO[C@H]([SiH3])C1 | 0.82 ± 0.03 |
| C=COC(/C=C/[SiH3])CO | 0.95 ± 0.03 |
| C=CO[C@@H]1CO[C@H]1C[SiH3] | 1.37 ± 0.03 |
| C/C=[O+]\[C-](/C=C/[SiH3])CO | 2.60 ± 0.03 |

| isomer | energy |
|---|---|
| CCC(O)(F)C(C)=O | 0.00 |
| CCC(O)(F)CC=O | 0.20 ± 0.02 |
| CC[C@@](O)(F)[C@H]1CO1 | 1.15 ± 0.02 |

| isomer | energy |
|---|---|
| FC(F)(F)C[C@@H]1C=CO[C@@H]1Cl | 0.00 |
| C[C@@H]1O[C@H](Cl)C=C1C(F)(F)F | 0.01 ± 0.03 |
| O=CCC(/C=C/Cl)C(F)(F)F | 0.28 ± 0.03 |
| C=COC(Cl)/C=C/C(F)(F)F | 0.94 ± 0.03 |
| C/C=[O+]\[C-](Cl)/C=C/C(F)(F)F | 2.66 ± 0.09 |